Calculated reactions, lowest barriers found (electronic energies, gas phase; relative to the pair in contact; products in contact; from a machine-learned potential, ±0.8 kcal/mol)

Reactions of C#CCC(=O)C=C.C=[N+]([O-])[O-]
- C#CC/C([O-])=C/CO[N+](=C)[O-]: reaction energy +1 kcal/mol, barrier 13 kcal/mol
- C#CCC([O-])=C=C.C[N+](=O)[O-]: reaction energy +19 kcal/mol, barrier 24 kcal/mol
- C#CC([O-])(C=C)CO[N+](=C)[O-]: reaction energy +26 kcal/mol, barrier 54 kcal/mol